Isomers by computed energy, kcal/mol (gas phase, electronic energies; best shapes found; machine-learned potential, ±0.5 kcal/mol)

C=C1CCC(C)C1=C=O  0
C=C(CC)C(=O)C#CC  23
C=C=C=C(O)C(=C)CC  40